Calculated reactions, lowest barriers found (gas phase, electronic energies; reactants and products apart; machine-learned potential, ±0.8 kcal/mol)

CC(=N)OC(F)(F)F.CNC
→ CC(=N)N(C)C.OC(F)(F)F: reaction energy -11 kcal/mol, Ea = 21 kcal/mol
→ CC(=N)OC(F)(F)N(C)C.F: reaction energy -5 kcal/mol, Ea = 73 kcal/mol
→ C.CN(C)C(=N)OC(F)(F)F: reaction energy -7 kcal/mol, Ea = 79 kcal/mol


CNC.N=CCC(F)(F)F
→ CN(C)C(N)CC(F)(F)F: reaction energy -18 kcal/mol, Ea = 37 kcal/mol
→ CC(F)(F)F.CN(C)C=N: reaction energy -13 kcal/mol, Ea = 59 kcal/mol